Computed reactions and barriers (gas phase, electronic energies; reactants and products apart; from a machine-learned potential, ±0.7 kcal/mol)

C/C(=N\OC=N)[N:1](C[SH:3])[SH:2]>>C/C(=N\OC=N)[NH+:1](C[SH:3])[S-:2]
broken S2–H4, S3–H5; formed N1–H5, S3–H4
Ea = 43.7 kcal/mol, reaction energy 19.0 kcal/mol

C/C(N(S)C[SH:4])=[N:1]\[O:2]C=[NH:3]>>C(=[O:2])[NH2:3].CC1=[N:1][S:4]CN1S
broken N1–O2, S4–H5; formed N1–S4, N3–H5
Ea = 47.1 kcal/mol, reaction energy -35.9 kcal/mol

N=[CH:3][O:2]/N=C(/N(S)CS)[CH3:1]>>N=[CH2:3].SCN(S)C(N=[O:2])=[CH2:1]
broken C1–H4, O2–C3; formed C3–H4
Ea = 89.5 kcal/mol, reaction energy 50.8 kcal/mol

C#C/[N:3]=C\[SH:4].C=CO[C:2]#[CH:1]>>C#C[N:3](C=[S:4])[C:2](OC=C)=[CH2:1]
broken S4–H5; formed C1–H5, C2–N3
Ea = 25.9 kcal/mol, reaction energy -47.0 kcal/mol

C#CO[CH:1]=[CH2:2].S/[CH:4]=N\C#[CH:3]>>C#CO[C@@H:1]1[CH2:2][CH:3]=C=N[C@@H:4]1S
formed C1–C4, C2–C3
Ea = 27.3 kcal/mol, reaction energy -17.4 kcal/mol

C#CO[CH:1]=[CH2:2].S/[CH:4]=N\C#[CH:3]>>C#CO[C@@H:1]1[CH2:2][C@H:4](S)N=C=[CH:3]1
formed C1–C3, C2–C4
Ea = 31.7 kcal/mol, reaction energy -18.1 kcal/mol

C=CO[C:2]#[CH:1].S/[CH:4]=N\C#[CH:3]>>C=CO[C:2]1=[CH:1][CH:4](S)N=C=[CH:3]1
formed C1–C4, C2–C3
Ea = 34.1 kcal/mol, reaction energy -41.8 kcal/mol

C#C/N=C\[SH:3].C#CO[CH:1]=[CH2:2]>>C#C/N=C\[S:3][CH:1](OC#C)[CH3:2]
broken S3–H4; formed C1–S3, C2–H4
Ea = 41.7 kcal/mol, reaction energy -23.2 kcal/mol